Calculated barriers (electronic energies, gas phase; relative to separate molecules; ±0.03 eV)

reactant: C=NCC1CC1.c1ccncc1
product: C1=C[C@H]2N=C[C@@H]1CN2CC1CC1
barrier: 1.44 eV

reactant: C=NCC1CC1.c1ccncc1
product: C1=CC(C/N=C/C2CC2)CN=C1
barrier: 2.01 eV

reactant: C=NCC1CC1.c1ccncc1
product: C1=CN2C=CC1N(CC1CC1)C2
barrier: 2.06 eV

reactant: C=NCC1CC1.c1ccncc1
product: C1=CC(C/N=C/C2CC2)CC=N1
barrier: 2.08 eV

reactant: C=C/C(C)=C/N.FC(Cl)=C1NN1
product: CC1=CCC2(NN2)[C@](F)(Cl)[C@@H]1N
barrier: 0.84 eV

reactant: C=C/C(C)=C/N.FC(Cl)=C1NN1
product: C/C(=C\N)[C@H](C)[C@](F)(Cl)C1=NN1
barrier: 1.06 eV

reactant: C=C/C(C)=C/N.FC(Cl)=C1NN1
product: C=C=C(C)[C@H](N)[C@](F)(Cl)C1NN1
barrier: 1.89 eV

reactant: C=NCN(C)C.c1ccoc1
product: CN(C)CN1C[C@H]2C=C[C@@H]1O2
barrier: 1.24 eV

reactant: C=NCN(C)C.c1ccoc1
product: CN(C)C/N=C\C1CC=CO1
barrier: 2.92 eV

reactant: NC(=O)CCCCOS(=O)(=O)O
product: N=C(O)CCCCOS(=O)(=O)O
barrier: 2.03 eV

reactant: NC(=O)CCCCOS(=O)(=O)O
product: C=C(N)O.C=CCOS(=O)(=O)O
barrier: 3.35 eV

reactant: NC(=O)CCCCOS(=O)(=O)O
product: N.O=C=CCCCOS(=O)(=O)O
barrier: 3.63 eV

reactant: NC(=O)CCCCOS(=O)(=O)O
product: CCCCOS(=O)(=O)O.N=C=O
barrier: 4.04 eV

reactant: CCC[C@H]1N[C@]1(C=O)SN
product: CCC/C=[NH+]/C(=C\[O-])SN
barrier: 1.44 eV

reactant: Cl/C=[O+]\Cc1ccncc1
product: Cl[C@H]1OCC2=CC=[N+]=C[C@H]21
barrier: 0.83 eV

reactant: Cl/C=[O+]\Cc1ccncc1
product: Cl[C@H]1OCC2=CC=[N+]=C[C@@H]21
barrier: 1.25 eV

reactant: Cl/C=[O+]\Cc1ccncc1
product: C=[O+]C(Cl)c1ccncc1
barrier: 1.78 eV

reactant: Cl/C=[O+]\Cc1ccncc1
product: O[C]Cl.[CH2+]c1ccncc1
barrier: 3.96 eV

reactant: C=NCC(=O)OC.Cl
product: C=NCC(O)(Cl)OC
barrier: 0.91 eV

reactant: C=NCC(=O)OC.Cl
product: C=NCC(=O)Cl.CO
barrier: 1.23 eV

reactant: CS(=O)(=O)/C=N/CO
product: C=O.CS(=O)(=O)C=N
barrier: 2.34 eV

reactant: CS(=O)(=O)/C=N/CO
product: C=S(=O)(O)/C=N/CO
barrier: 2.84 eV

reactant: CS(=O)(=O)/C=N/CO
product: CS(=O)(O)=C/N=C/O
barrier: 3.10 eV

reactant: CS(=O)(=O)/C=N/CO
product: CS(=O)(O)=C/N=C\O
barrier: 3.14 eV

reactant: CS(=O)(=O)/C=N/CO
product: CN(C=S(=O)=O)CO
barrier: 3.16 eV